Addition, calculated (electronic energies, gas phase; relative to separate molecules; closed-shell steps only)

barrier in kJ/mol
CB1C=C1CF.CNC=N>>C/N=C\N[C@@H]1B(C)[C@H]1CF  242 ± 3
C=CCSP.O[C@@H]1C[C@H]1CS>>C[C@H](CSP)O[C@@H]1C[C@H]1CS  224 ± 3
C=C1CC(S)C1.CC(=O)CSO>>CC(=O)CSO[C@]1(C)C[C@@H](S)C1  157 ± 4
S=C1CSC1S.S=C=NCCCl>>S=C(/N=C\CCl)S[C@@H]1CS[C@@H]1S  146 ± 4
C=C/C=C/O.OCN(O)S>>C/C=C\[C@@H](O)[C@H](O)N(O)S  251 ± 3
CC1OOC1=O.Oc1nnc(O)[nH]1>>C[C@@H]1OO[C@@]1(O)n1c(O)nnc1O  198 ± 4
C=CCP.SN1COC1>>PCCCSN1COC1  147 ± 3
CNCCC=O.N#CSCCF>>CN(CCC=O)C(=N)SCCF  203 ± 4
Cc1cc(Cl)sn1.OC/C(Br)=N/P>>CC1(OC/C(Br)=N/P)C=C(Cl)SN1  208 ± 4
C#CCCN=S.N=C(F)C(F)Cl>>C#CCC/N=[SH]/N=C(/F)C(F)Cl  184 ± 9